Computed activation energies (gas phase, electronic energies; relative to separate molecules; closed-shell steps only; machine-learned potential)

Reactant: C=C=C([SiH3])C1=NOO1.C=NC=C=C=O
Product: C=N/C=C1\C(=C)C([SiH3])=C2OON2C1=O
Barrier: 10.2 ± 1.0 kcal/mol


Reactant: CC[C@@H](CF)[C@@]1(C)C[C@H]1C
Product: CCC(CF)C(C)=C(C)C
Barrier: 72.5 ± 0.7 kcal/mol

Reactant: CC[C@@H](CF)[C@@]1(C)C[C@H]1C
Product: C=C(CCC)C(CC)CF
Barrier: 75.8 ± 2.1 kcal/mol


Reactant: [BH3-]/[O+]=C/C(N)=O
Product: BOCC(N)=O
Barrier: 13.4 ± 0.4 kcal/mol

Reactant: [BH3-]/[O+]=C/C(N)=O
Product: [BH3-]/[O+]=C/C(=N)O
Barrier: 51.2 ± 0.4 kcal/mol